Addition, calculated barrier and reaction energy (gas phase, no zero-point energy; relative to separate molecules; closed-shell steps only)

barrier, reaction energy in kcal/mol
- O=CSC#CBr.OC1=C(S)CC1 → O[C@@H](SC#CBr)[C@]1(O)CCC1=S: 25.1 ± 0.8, -14.6 ± 0.8
- C=P.CC(=O)CCO → C=C(CCO)OPC: 28.8 ± 0.6, -20.9 ± 0.6
- O=CCc1ccco1.O=CO → OC(O)O/C=C/c1ccco1: 35.5 ± 0.4, 4.1 ± 0.4
- C=COC.CC(=O)C(C)C → C=C(OC(C)OC)C(C)C: 37.3 ± 0.4, -8.3 ± 0.4
- C=CC(=C)C.O=CCC(=O)O → C=C=C(C)COC(O)CC=O: 69.4 ± 0.4, 25.2 ± 0.4
- CCCC=O.CP(C)C → CCCC(O)CP(C)C: 77.4 ± 0.6, -11.4 ± 0.6